Easiest reactions found, calculated (gas phase, electronic energies; relative to separate molecules)

{
  "reactant": "C=CC=C.O=C1C=CC(=O)N1",
  "reactions_kcal_mol": [
    {
      "product": "O=C1NC(=O)[C@H]2CC=CC[C@@H]12",
      "reaction_energy": -44.4,
      "barrier": 15.6,
      "error": 0.8,
      "type": "[4+2] cycloaddition"
    },
    {
      "product": "C/C=C\\COC1=NC(=O)C=C1",
      "reaction_energy": 6.5,
      "barrier": 43.9,
      "error": 0.8,
      "type": "addition"
    },
    {
      "product": "C=CC(C)OC1=NC(=O)C=C1",
      "reaction_energy": 4.4,
      "barrier": 44.9,
      "error": 0.8,
      "type": "addition"
    },
    {
      "product": "O=C1NC(=O)[C@H]2C[C@H]3C[C@H]3[C@@H]12",
      "reaction_energy": -37.2,
      "barrier": 48.5,
      "error": 2.1
    },
    {
      "product": "C=C=CCC1(O)C=CC(=O)N1",
      "reaction_energy": 9.0,
      "barrier": 51.3,
      "error": 0.8,
      "type": "addition"
    },
    {
      "product": "O=C1/C=C\\C(=O)NC/C=C\\C1",
      "reaction_energy": -4.3,
      "barrier": 56.0,
      "error": 0.8
    },
    {
      "product": "C=C[C@H]1C[C@H]2C=C(NC2=O)O1",
      "reaction_energy": 52.0,
      "barrier": 61.6,
      "error": 0.8,
      "type": "[4+2] cycloaddition"
    }
  ]
}

---

{
  "reactant": "C=CC=C.O=CC1=CC(=O)NC1=O",
  "reactions_kcal_mol": [
    {
      "product": "O=C[C@]12CC=CC[C@H]1C(=O)NC2=O",
      "reaction_energy": -46.9,
      "barrier": 12.6,
      "error": 0.9,
      "type": "[4+2] cycloaddition"
    },
    {
      "product": "C=C[C@H]1COC=C2C(=O)NC(=O)[C@H]21",
      "reaction_energy": -30.5,
      "barrier": 19.2,
      "error": 0.9,
      "type": "[4+2] cycloaddition"
    },
    {
      "product": "C/C=C\\CC(=O)C1=CC(=O)NC1=O",
      "reaction_energy": -28.8,
      "barrier": 37.1,
      "error": 0.9,
      "type": "addition"
    },
    {
      "product": "C=C=CCC1(O)C=C(C=O)C(=O)N1",
      "reaction_energy": 7.2,
      "barrier": 52.3,
      "error": 0.9,
      "type": "addition"
    }
  ]
}

---

{
  "reactant": "C=C/C=C/OC.CCC1=CC(=O)NC1=O",
  "reactions_kcal_mol": [
    {
      "product": "CC[C@]12CC=C[C@@H](OC)[C@H]1C(=O)NC2=O",
      "reaction_energy": -37.1,
      "barrier": 16.1,
      "error": 1.1,
      "type": "[4+2] cycloaddition"
    }
  ]
}

---

{
  "reactant": "C=C/C=C/OC.O=C1C=C(Br)C(=O)N1",
  "reactions_kcal_mol": [
    {
      "product": "CO[C@H]1C=CCO[C@@]12NC(=O)C=C2Br",
      "reaction_energy": -9.6,
      "barrier": 33.0,
      "error": 1.0,
      "type": "[4+2] cycloaddition"
    }
  ]
}

---

{
  "reactant": "C=C/C=C\\OC.O=C1C=CC(=O)N1",
  "reactions_kcal_mol": [
    {
      "product": "CO[C@H]1C=CC[C@@H]2C(=O)NC(=O)[C@H]12",
      "reaction_energy": -42.5,
      "barrier": 14.9,
      "error": 0.9,
      "type": "[4+2] cycloaddition"
    },
    {
      "product": "C=CCC(OC)OC1=NC(=O)C=C1",
      "reaction_energy": 2.3,
      "barrier": 38.4,
      "error": 0.9,
      "type": "addition"
    },
    {
      "product": "COC/C=C\\CN1C(=O)C=CC1=O",
      "reaction_energy": -14.5,
      "barrier": 54.1,
      "error": 0.9,
      "type": "addition"
    },
    {
      "product": "CO/C=C\\[C@H]1C[C@@H]2C=C(NC2=O)O1",
      "reaction_energy": 53.6,
      "barrier": 58.7,
      "error": 0.9,
      "type": "[4+2] cycloaddition"
    },
    {
      "product": "C=C[C@H]1OC2=C[C@@H](C(=O)N2)[C@H]1OC",
      "reaction_energy": 57.7,
      "barrier": 68.1,
      "error": 0.9,
      "type": "[4+2] cycloaddition"
    }
  ]
}

---

{
  "reactant": "C=C/C=C/OC.C=CCC1=CC(=O)NC1=O",
  "reactions_kcal_mol": [
    {
      "product": "C=CC[C@]12CC=C[C@H](OC)[C@H]1C(=O)NC2=O",
      "reaction_energy": -39.5,
      "barrier": 16.1,
      "error": 1.1,
      "type": "[4+2] cycloaddition"
    }
  ]
}

---

{
  "reactant": "C=C/C=C/OC.O=C1C=C(CF)C(=O)N1",
  "reactions_kcal_mol": [
    {
      "product": "C=C[C@H](COC)[C@H]1C(=O)NC(=O)/C1=C/F",
      "reaction_energy": -20.3,
      "barrier": 33.2,
      "error": 1.1,
      "type": "addition"
    }
  ]
}

---

{
  "reactant": "C=C/C=C\\OC.COC(=O)C1=CC(=O)NC1=O",
  "reactions_kcal_mol": [
    {
      "product": "COC(=O)[C@]12CC=C[C@H](OC)[C@H]1C(=O)NC2=O",
      "reaction_energy": -44.4,
      "barrier": 11.6,
      "error": 1.2,
      "type": "[4+2] cycloaddition"
    }
  ]
}